Computed reactant, transition state and product (gas phase, electronic energies; ±3 kJ/mol)

CC(=O)OCCOC(F)(F)F → C=COC(F)(F)F.CC(=O)O (loss of acetic acid)

Start (Å)
C -0.2 -3.1 -0.2
C -0.2 -1.9 0.6
O 0.3 -1.7 1.7
O -0.8 -0.9 -0.0
C -0.8 0.4 0.7
C 0.5 1.1 0.6
O 0.9 1.4 -0.8
C 0.5 2.6 -1.3
F -0.8 2.9 -1.1
F 1.2 3.6 -0.6
F 0.9 2.7 -2.5
H 0.4 -3.9 0.3
H 0.2 -2.9 -1.2
H -1.2 -3.5 -0.3
H -1.1 0.2 1.7
H -1.6 1.0 0.2
H 0.4 2.0 1.1
H 1.3 0.5 1.0

Saddle point (Å), 229 kJ/mol above the start
C -0.2 -3.2 -0.1
C -0.2 -1.8 0.4
O 0.9 -1.4 0.9
O -1.2 -1.2 0.4
C -1.1 0.7 0.5
C 0.3 1.1 0.6
O 0.9 1.4 -0.7
C 0.7 2.7 -1.1
F -0.6 3.1 -1.2
F 1.2 3.6 -0.2
F 1.3 2.9 -2.2
H 0.5 -3.8 0.5
H 0.3 -3.2 -1.1
H -1.2 -3.6 -0.2
H -1.6 0.7 1.5
H -1.7 0.8 -0.4
H 0.6 1.7 1.4
H 0.7 -0.2 0.9

Product (Å), 38 kJ/mol from the start
C 0.2 -3.3 -1.3
C -0.2 -2.0 -0.8
O 0.9 -1.2 -0.8
O -1.3 -1.6 -0.4
C -1.6 1.0 1.6
C -0.6 1.8 1.3
O 0.3 1.5 0.3
C 1.1 2.6 -0.1
F 0.4 3.6 -0.5
F 1.9 3.0 0.9
F 1.9 2.1 -1.1
H 0.9 -3.8 -0.6
H 0.6 -3.3 -2.3
H -0.7 -4.0 -1.3
H -2.3 1.3 2.4
H -1.8 0.2 1.0
H -0.3 2.7 1.9
H 0.6 -0.3 -0.5

Changing bonds at start, saddle and product (Å; atoms numbered as listed): O4-C5 1.43, 1.88, 3.34; C6-H18 1.08, 1.39, 3.04; O3-H18 2.57, 1.21, 0.97